[1,2] hydrogen shift: 12 computed examples (electronic energies, gas phase; closed-shell steps only; from a machine-learned potential)

(barrier; kJ/mol)
- C=NC1=NNCC1 → C=N[C-]1CCN=[NH+]1: 281 ± 2
- [BH2-]=C1CC(F)=C=[NH+]1 → BC1C=C(F)[C]N1: 70 ± 2
- CC/N=C1\N=C(C)CN1C → CC/N=C1\[N-]C(C)=C[NH+]1C: 275 ± 3
- [BH2-]=C1CC(F)=C=[NH+]1 → BC1=CC(F)[C]N1: 71 ± 2
- O=C1C=C(F)[C]N1 → O=C1C=C(F)C=N1: 212 ± 2
- C=NC#CPC → C=N[C]/C=P/C: 198 ± 2
- CC1=NC[Si](C)(F)S1 → CC1=[NH+][CH-][Si](C)(F)S1: 274 ± 2
- CC/C(Cl)=C/NC → CCC(Cl)[C]NC: 243 ± 2
- [SiH3]CC1=CNCO1 → [SiH3]CC1[C]NCO1: 240 ± 2
- CCC(C)C(C)(C)OO → CCC(C)C(C)(C)[OH+][O-]: 218 ± 2
- CC(=O)CO[O-] → C/C([O-])=C\[OH+][O-]: 265 ± 1
- CS[C@](C)(SS)[C@@](C)(S)Cl → CSC(C)([SH]=S)C(C)(S)Cl: 190 ± 3